Loss of isocyanic acid, calculated barrier and reaction energy (electronic energies, gas phase; products apart; closed-shell steps only)

(barrier, reaction energy; kJ/mol)
C=CC(O)(C#CC)C(N)=O>>CC#C/C(O)=C/C.N=C=O  242 ± 3  37 ± 3
C=CN=C=C(S)OC#N>>C=CN=C=C=S.N=C=O  126 ± 3  -37 ± 9
NC(=O)C1C=CCOO1>>C1=COOCC1.N=C=O  274 ± 3  72 ± 3
C/C=C/CN(S)N=C=O>>C/C=C/CN=S.N=C=O  194 ± 9  -4 ± 9
C=CC(O)(C#CC)C(N)=O>>C=CC(O)=C=CC.N=C=O  234 ± 3  56 ± 3
N=C(O)P1CCC=C1ON>>N=C=O.NOC1=PCCC1  146 ± 3  -3 ± 3